Isomers by computed energy, kJ/mol (gas phase, electronic energies; best shapes found; ±3 kJ/mol)

| isomer | energy |
|---|---|
| O=C1CCC=C(CS)S1 | 0 |
| O=C1CCCC2(CS2)S1 | 2 |
| OC1=CCC=C(CS)S1 | 72 |
| O=C=CCCC(=S)CS | 112 |
| O=CC/C=C\C(=S)CS | 115 |
| O=C=CC/C=C(\S)CS | 124 |

| isomer | energy |
|---|---|
| C=CC(NC=O)=C(C)C | 0 |
| C=CC1=NCOC1(C)C | 26 |
| C=C=C1NCOC1(C)C | 128 |
| C=C=C(N=C)C(C)(C)O | 157 |
| C=C(C)OCNC#CC | 209 |

| isomer | energy |
|---|---|
| C=CC(C)(N)/C=N/C | 0 |
| C/N=C/[C@]1(C)N[C@H]1C | 18 |
| C=C[C@]1(C)N[C@@H]1NC | 61 |

| isomer | energy |
|---|---|
| C=C1C=C(C2C[SiH2]2)C1 | 0 |
| C=CC(=C)/C=C1/C[SiH2]1 | 4 |
| C=C=C[C@]1(C)[C@H]2C[Si@H]21 | 11 |
| C#C/C=C(\C)C1C[SiH2]1 | 17 |
| C=C=CC(=C)C1C[SiH2]1 | 21 |
| C=C=CC1(C)[C@H]2[SiH2][C@@H]21 | 68 |